Computed reactions and their energies (gas phase, no zero-point energy; ±3 kJ/mol)

reaction, reaction energy (kJ/mol)
C=C=C1COCC[SiH]1N>>C=CC(=C)[SiH](N)CC=O,-63
C=C=C1COCC[SiH]1N>>C=CC1=[Si](N)CCOC1,+38
C=C=C1COCC[SiH]1N>>C#CC(=C)[SiH](N)CCO,+44
C=C=C1COCC[SiH]1N>>C=C=C(CO)[SiH](N)C=C,+42
C=C=C1COCC[SiH]1N>>C=C=CCOCC[SiH]=N,+218
C=C=C1COCC[SiH]1N>>C=C=C(COCC)[SiH]=N,+181
C=C=C1COCC[SiH]1N>>C1=C2CN[SiH]2CCOC1,+21